Easiest reactions found, calculated (gas phase, no zero-point energy; products apart, ions in contact; closed-shell steps only; from a machine-learned potential)

[OH2+]CF
→ C=[OH+].F: Ea = 143 ± 1 kJ/mol; ΔE -4 ± 1 kJ/mol
→ [H][H].[OH+]=CF: Ea = 296 ± 1 kJ/mol; ΔE 103 ± 1 kJ/mol


CC(C)=NC(=O)C#N
→ C=C(C)/N=C(\O)C#N: Ea = 138 ± 2 kJ/mol; ΔE 38 ± 2 kJ/mol
→ C#N.C=C(C)N=C=O: Ea = 222 ± 2 kJ/mol; ΔE 41 ± 2 kJ/mol
→ CC1COC(C#N)=N1: Ea = 274 ± 2 kJ/mol; ΔE 8 ± 2 kJ/mol
→ CC#N.CC(=O)C#N: Ea = 384 ± 3 kJ/mol; ΔE 33 ± 2 kJ/mol


CCC1COSC1(C)C
→ C=C(C)C(CC)COS: Ea = 269 ± 3 kJ/mol; ΔE 82 ± 3 kJ/mol


C=C(C)/C(=C/C)C(C)OCO
→ C=C(C)/C(=C/C)CC.O=CO: Ea = 215 ± 2 kJ/mol; ΔE -43 ± 2 kJ/mol